[1,4] hydrogen shift, calculated (gas phase, no zero-point energy; closed-shell steps only; machine-learned potential)

(barrier; kcal/mol)
S=C=C1NC2=C(C2)S1>>S[C]C1=NC2=C(C2)S1  40 ± 2
[OH+]=CCS>>O=CC[SH2+]  5 ± 1
CC(C)(C)CC(=[OH+])C(N)=O>>CC(C)(C)CC(=O)C(=[NH2+])O  1 ± 1
C/N=C(/C(C)=N)C1CC1>>C=C([NH-])/C(=[NH+]/C)C1CC1  48 ± 1
CC(=[OH+])c1ccc(F)cc1>>C=C(O)C1=C[CH+]C(F)=CC1  84 ± 1
CC1=CC=CP(C)C1>>CC1=CCC=P(C)=C1  70 ± 1